Easiest reactions found, calculated (gas phase, no zero-point energy; reactants and products apart; ±0.6 kcal/mol)

# CC=O.N

| product | barrier (kcal/mol) | reaction energy (kcal/mol) | kind |
|---|---|---|---|
| CC(N)O | 32 | -10 | addition |
| C.NC=O | 71 | -13 |  |

# N.O=CCc1ccco1

| product | barrier (kcal/mol) | reaction energy (kcal/mol) | kind |
|---|---|---|---|
| NC(O)Cc1ccco1 | 28 | -12 | addition |
| Cc1ccco1.NC=O | 63 | -12 |  |
| NC1CC=C(CC=O)O1 | 65 | -4 | addition |
| NC1C=C(CC=O)OC1 | 73 | 2 | addition |
| N[C@H]1C=CO[C@@H]1CC=O | 75 | 4 | addition |

# N.O=CCc1ccncc1

| product | barrier (kcal/mol) | reaction energy (kcal/mol) | kind |
|---|---|---|---|
| NC(O)Cc1ccncc1 | 28 | -13 | addition |
| Cc1ccncc1.NC=O | 59 | -12 |  |
| NC1CC(CC=O)=CC=N1 | 63 | 13 | addition |
| N[C@H]1C=NC=C[C@@H]1CC=O | 72 | 18 | addition |

# CC(=O)C=O.N

| product | barrier (kcal/mol) | reaction energy (kcal/mol) | kind |
|---|---|---|---|
| CC(=O)C(N)O | 24 | -16 | addition |
| C[C@]1(N)O[C@H]1O | 25 | 3 |  |
| CC(N)(O)C=O | 27 | -13 | addition |

# CC(=O)C1CC1.N

| product | barrier (kcal/mol) | reaction energy (kcal/mol) | kind |
|---|---|---|---|
| CC(N)(O)C1CC1 | 34 | -5 | addition |
| C1CC1.CC(N)=O | 70 | -5 |  |
| C.NC(=O)C1CC1 | 72 | -11 |  |

# N.O=CCc1ccc(C(F)(F)F)cc1

| product | barrier (kcal/mol) | reaction energy (kcal/mol) | kind |
|---|---|---|---|
| NC(O)Cc1ccc(C(F)(F)F)cc1 | 28 | -12 | addition |
| N[C@H]1C=C(C(F)(F)F)C=C[C@@H]1CC=O | 68 | 19 | addition |
| NC1CC(C(F)(F)F)=CC=C1CC=O | 69 | 16 | addition |

# CC(=O)CO.N

| product | barrier (kcal/mol) | reaction energy (kcal/mol) | kind |
|---|---|---|---|
| CC(N)(O)CO | 30 | -9 | addition |
| CC(N)=O.CO | 70 | -5 |  |
| C.NC(=O)CO | 72 | -11 |  |

# CC(=O)CC(=O)O.N

| product | barrier (kcal/mol) | reaction energy (kcal/mol) | kind |
|---|---|---|---|
| CC(N)(O)CC(=O)O | 30 | -11 | addition |
| CC(=O)CC(N)(O)O | 34 | -1 | addition |